Computed reactions, easiest found (electronic energies, gas phase; reactants and products apart; closed-shell steps only)

Reactant: C/C=C1\CCC1(O)C(=O)F
Product: C/C=C1\CCC1=O.F.[C-]#[O+]
Reaction energy: +16.1 ± 0.7 kcal/mol
Barrier: 44.4 ± 0.7 kcal/mol

Reactant: C/C=C1\CCC1(O)C(=O)F
Product: C/C=C1\CC[C@]12O[C@@]2(O)F
Reaction energy: +26.6 ± 0.7 kcal/mol
Barrier: 61.3 ± 0.7 kcal/mol

Reactant: C/C=C1\CCC1(O)C(=O)F
Product: C=C[C@]12CC[C@@]1(O)[C@@]2(O)F
Reaction energy: +32.5 ± 0.7 kcal/mol
Barrier: 73.4 ± 0.7 kcal/mol

Reactant: CS/C=C(\C)C(C)=C=O
Product: CSC1C(=O)C(C)=C1C
Reaction energy: -4.5 ± 0.6 kcal/mol
Barrier: 24.7 ± 0.6 kcal/mol

Reactant: CS/C=C(\C)C(C)=C=O
Product: CS[C@H]1[C@@]2(C)C(=O)[C@@]12C
Reaction energy: +21.4 ± 0.6 kcal/mol
Barrier: 60.7 ± 0.6 kcal/mol

Reactant: CS/C=C(\C)C(C)=C=O
Product: CSC/C(C)=C1\CC1=O
Reaction energy: +29.0 ± 0.6 kcal/mol
Barrier: 66.8 ± 0.7 kcal/mol

Reactant: CS/C=C(\C)C(C)=C=O
Product: C.C=C(C=S)C(C)=C=O
Reaction energy: +15.2 ± 0.6 kcal/mol
Barrier: 67.2 ± 2.1 kcal/mol

Reactant: CS/C=C(\C)C(C)=C=O
Product: C/C(C=O)=C(\C)C1CS1
Reaction energy: -2.0 ± 0.6 kcal/mol
Barrier: 74.5 ± 0.6 kcal/mol

Reactant: CCOCC(O)=C=O
Product: C=C(O)C(=O)OCC
Reaction energy: -40.5 ± 0.3 kcal/mol
Barrier: 41.1 ± 0.3 kcal/mol

Reactant: CCOCC(O)=C=O
Product: C=C(O)C=O.CC=O
Reaction energy: -13.9 ± 0.3 kcal/mol
Barrier: 47.0 ± 0.4 kcal/mol

Reactant: CCOCC(O)=C=O
Product: O=CC1(O)CCOC1
Reaction energy: -27.6 ± 0.3 kcal/mol
Barrier: 48.4 ± 0.4 kcal/mol

Reactant: CCOCC(O)=C=O
Product: C=C.O=C=C(O)CO
Reaction energy: +19.5 ± 0.3 kcal/mol
Barrier: 71.6 ± 0.3 kcal/mol

Reactant: CCOCC(O)=C=O
Product: CCOC=C=C=O.O
Reaction energy: +3.4 ± 0.3 kcal/mol
Barrier: 81.1 ± 0.4 kcal/mol

Reactant: CCOC1=C[SiH2]NC1N
Product: CCOC1=C[SiH2]N=C1.N
Reaction energy: +23.8 ± 0.6 kcal/mol
Barrier: 52.6 ± 0.6 kcal/mol

Reactant: CCOC1=C[SiH2]NC1N
Product: C=C.NC1N[SiH2]CC1=O
Reaction energy: +13.8 ± 0.6 kcal/mol
Barrier: 53.6 ± 0.6 kcal/mol

Reactant: CCOC1=C[SiH2]NC1N
Product: CCO/C(C=N)=C/[SiH2]N
Reaction energy: +8.5 ± 0.6 kcal/mol
Barrier: 61.5 ± 0.6 kcal/mol

Reactant: CCOC1=C[SiH2]NC1N
Product: C=C.NC1N[SiH2]C=C1O
Reaction energy: +16.7 ± 0.6 kcal/mol
Barrier: 69.4 ± 0.6 kcal/mol

Reactant: CCOC1=C[SiH2]NC1N
Product: CCOc1c[nH][siH]c1.N
Reaction energy: +30.4 ± 0.6 kcal/mol
Barrier: 70.6 ± 0.6 kcal/mol

Reactant: CCOC1=C[SiH2]NC1N
Product: CCO/C=C/[SiH2]/N=C\N
Reaction energy: +9.0 ± 0.6 kcal/mol
Barrier: 74.1 ± 0.6 kcal/mol

Reactant: C=C=C(C)C(OC)OC
Product: C=C/C(C)=C/OC.C=O
Reaction energy: -0.8 ± 0.4 kcal/mol
Barrier: 45.9 ± 0.4 kcal/mol

Reactant: C=C=C(C)C(OC)OC
Product: C=C=C(C)C=O.COC
Reaction energy: +7.1 ± 0.4 kcal/mol
Barrier: 77.1 ± 0.4 kcal/mol

Reactant: C=C=C(C)C(OC)OC
Product: C.C=C=C(C)C(=O)OC
Reaction energy: -21.1 ± 0.4 kcal/mol
Barrier: 99.1 ± 0.4 kcal/mol

Reactant: C#CC1(N)C=CCCC1
Product: C=C1[C@H]2C=CCC[C@@]12N
Reaction energy: +2.3 ± 0.6 kcal/mol
Barrier: 50.5 ± 0.6 kcal/mol

Reactant: C#CC1(N)C=CCCC1
Product: C#CC1=CC=CCC1.N
Reaction energy: +8.2 ± 0.6 kcal/mol
Barrier: 55.3 ± 0.6 kcal/mol

Reactant: C#CC1(N)C=CCCC1
Product: C#C.N=C1C=CCCC1
Reaction energy: +14.9 ± 0.7 kcal/mol
Barrier: 64.7 ± 0.6 kcal/mol

Reactant: C#CC1(N)C=CCCC1
Product: C#C[C@]12CCCC[C@H]1N2
Reaction energy: +8.7 ± 0.6 kcal/mol
Barrier: 79.1 ± 0.6 kcal/mol

Reactant: C#CC1(N)C=CCCC1
Product: C=C1NC12C=CCCC2
Reaction energy: +1.0 ± 0.6 kcal/mol
Barrier: 89.9 ± 0.6 kcal/mol

Reactant: C/C=C(/N)[SiH3]
Product: CCC(=N)[SiH3]
Reaction energy: -0.3 ± 0.3 kcal/mol
Barrier: 65.3 ± 0.4 kcal/mol

Reactant: C/C=C(/N)[SiH3]
Product: CCC(N)=[SiH2]
Reaction energy: +18.5 ± 0.4 kcal/mol
Barrier: 65.9 ± 0.4 kcal/mol

Reactant: C/C=C(/N)[SiH3]
Product: C=CC(N)=[SiH2].[H][H]
Reaction energy: +50.8 ± 0.4 kcal/mol
Barrier: 66.6 ± 0.4 kcal/mol

Reactant: C/C=C(/N)[SiH3]
Product: C/[C-]=C(/[NH3+])[SiH3]
Reaction energy: +63.8 ± 0.4 kcal/mol
Barrier: 67.7 ± 0.4 kcal/mol

Reactant: C/C=C(/N)[SiH3]
Product: C=CC(N)[SiH3]
Reaction energy: +6.8 ± 0.4 kcal/mol
Barrier: 74.9 ± 0.4 kcal/mol

Reactant: C/C=C(/N)[SiH3]
Product: C/C=C1/N[SiH2]1.[H][H]
Reaction energy: +40.5 ± 0.3 kcal/mol
Barrier: 80.3 ± 0.4 kcal/mol

Reactant: C/C=C(/N)[SiH3]
Product: C=CC(=N)[SiH3].[H][H]
Reaction energy: +33.9 ± 0.3 kcal/mol
Barrier: 92.3 ± 0.4 kcal/mol

Reactant: C=C=CN(CO)CF
Product: C=C/C=N/CF.C=O
Reaction energy: +0.6 ± 0.6 kcal/mol
Barrier: 34.1 ± 0.6 kcal/mol

Reactant: C=C=CN(CO)CF
Product: C=C=CNCF.C=O
Reaction energy: +19.4 ± 0.6 kcal/mol
Barrier: 51.7 ± 0.6 kcal/mol

Reactant: C=C=CN(CO)CF
Product: C#CC.OC/N=C/F
Reaction energy: +14.8 ± 0.6 kcal/mol
Barrier: 56.6 ± 0.6 kcal/mol

Reactant: C=C=CN(CO)CF
Product: C#CC.O/C=N\CF
Reaction energy: +7.1 ± 0.6 kcal/mol
Barrier: 57.6 ± 0.6 kcal/mol

Reactant: C=C=CN(CO)CF
Product: CC1=CN(CF)CO1
Reaction energy: -21.9 ± 0.6 kcal/mol
Barrier: 61.9 ± 0.6 kcal/mol

Reactant: CCS/C=C/Cl.Cc1c[nH]cn1
Product: CCS[C@H]1[C@H](Cl)[C@H]2N[C@@H]1N=C2C
Reaction energy: -8.8 ± 0.8 kcal/mol
Barrier: 28.9 ± 0.8 kcal/mol

Reactant: CCS/C=C/Cl.Cc1c[nH]cn1
Product: C=C1N=CN[C@H]1[C@H](CCl)SCC
Reaction energy: -5.8 ± 0.8 kcal/mol
Barrier: 42.7 ± 0.9 kcal/mol

Reactant: CCS/C=C/Cl.Cc1c[nH]cn1
Product: CCS/C=C(/Cl)C1N=C(C)CN1
Reaction energy: -0.1 ± 0.9 kcal/mol
Barrier: 50.4 ± 0.8 kcal/mol

Reactant: CCS/C=C/Cl.Cc1c[nH]cn1
Product: CCS/C(=C/Cl)C1NCN=C1C
Reaction energy: +0.5 ± 0.8 kcal/mol
Barrier: 55.7 ± 0.9 kcal/mol

Reactant: C=CCBN.OC1CNP1
Product: C=CC.NBOC1CNP1
Reaction energy: -26.8 ± 0.7 kcal/mol
Barrier: 25.1 ± 0.8 kcal/mol

Reactant: C=CCBN.OC1CNP1
Product: C[C@H](CBN)O[C@H]1CNP1
Reaction energy: -16.1 ± 0.7 kcal/mol
Barrier: 52.0 ± 0.7 kcal/mol

Reactant: C=CCBN.OC1CNP1
Product: NBC[C@H]1CNP[C@@H](O)C1
Reaction energy: -43.3 ± 0.7 kcal/mol
Barrier: 74.0 ± 2.1 kcal/mol

Reactant: C=CCBN.OC1CNP1
Product: NBCCCN1CC(O)P1
Reaction energy: -17.5 ± 0.7 kcal/mol
Barrier: 77.2 ± 0.8 kcal/mol

Reactant: CS[C@](C)(C=O)C[C@H](C)S
Product: CS[C@@]1(C)C[C@H](C)S[C@@H]1O
Reaction energy: -9.1 ± 0.7 kcal/mol
Barrier: 44.3 ± 0.7 kcal/mol

Reactant: CS[C@](C)(C=O)C[C@H](C)S
Product: C=C(C)S.CS/C(C)=C/O
Reaction energy: +30.4 ± 0.7 kcal/mol
Barrier: 61.0 ± 0.7 kcal/mol

Reactant: CS[C@](C)(C=O)C[C@H](C)S
Product: CS[C@@H](C)C[C@H](C)SC=O
Reaction energy: -4.3 ± 0.7 kcal/mol
Barrier: 73.9 ± 0.7 kcal/mol

Reactant: C[C@H](N)N[C@H](CN)CO
Product: CC=N.NCC(N)CO
Reaction energy: +12.9 ± 0.6 kcal/mol
Barrier: 57.3 ± 0.6 kcal/mol

Reactant: C[C@H](N)N[C@H](CN)CO
Product: CC(N)N.N/C=C/CO
Reaction energy: +14.5 ± 0.6 kcal/mol
Barrier: 72.3 ± 0.6 kcal/mol

Reactant: C[C@H](N)N[C@H](CN)CO
Product: CC(N)N[C-](C[NH3+])CO
Reaction energy: +64.2 ± 0.6 kcal/mol
Barrier: 76.5 ± 0.6 kcal/mol

Reactant: C[C@H](N)N[C@H](CN)CO
Product: C.N=CNC(CN)CO
Reaction energy: +5.5 ± 0.6 kcal/mol
Barrier: 85.4 ± 0.6 kcal/mol

Reactant: C[C@H](N)N[C@H](CN)CO
Product: C.N/C=N/C(CN)CO
Reaction energy: +5.3 ± 0.6 kcal/mol
Barrier: 94.2 ± 0.6 kcal/mol

Reactant: C[C@H](N)N[C@H](CN)CO
Product: C=O.CC(N)NCCN
Reaction energy: +21.4 ± 0.6 kcal/mol
Barrier: 99.5 ± 0.7 kcal/mol